Isomers by computed energy, kcal/mol (gas phase, electronic energies; best shapes found; ±0.7 kcal/mol)

Cc1c[nH]c(=O)n1C(C)F < Cc1cnc(O)n1C(C)F < C/C=C/NC(=O)/N=C(/C)F < C/C(CN=C=O)=N\C(C)F < CC(/C=N\C=O)=N\C(C)F
0.0, 10.9, 17.8, 21.5, 41.4